Lowest calculated barriers found (gas phase, no zero-point energy; relative to the pair in contact; products in contact; ±0.8 kcal/mol)

**O.O=C(CC(F)F)OP(=O)([O-])O**

| product | barrier (kcal/mol) | reaction energy (kcal/mol) | kind |
|---|---|---|---|
| O.O=P(O)(O)O/C([O-])=C/C(F)F | 29 | +22 |  |